Computed reactions, easiest found (electronic energies, gas phase; from a machine-learned potential)

From C=CC(C=O)C(=C)N
- C=C[C@@H]1C(=N)C[C@@H]1O: Ea = 49.3 ± 0.6 kcal/mol, ΔE = +10.5 ± 0.6 kcal/mol
- C[C@@H]1CC(=N)[C@H]1C=O: Ea = 57.0 ± 0.6 kcal/mol, ΔE = -1.6 ± 0.6 kcal/mol
- N=C1CCCC1C=O: Ea = 68.6 ± 2.1 kcal/mol, ΔE = -21.3 ± 0.6 kcal/mol
- C=CC(C=O)C(C)=N: Ea = 69.0 ± 0.6 kcal/mol, ΔE = -2.4 ± 0.6 kcal/mol